Easiest reactions found, calculated (gas phase, electronic energies; reactants and products apart; closed-shell steps only)

BCC#CC(C)(O)CO

| product | barrier (eV) | reaction energy (eV) |
|---|---|---|
| BCC#CC(=O)CO.C | 3.92 ± 0.03 | 0.27 ± 0.03 |

C=C1C(N=S)CN1B(C)O

| product | barrier (eV) | reaction energy (eV) |
|---|---|---|
| C#CN(C/C=N/S)B(C)O | 1.69 ± 0.09 | 0.01 ± 0.09 |
| C=CN(CC#[N+][S-])B(C)O | 2.06 ± 0.09 | -0.83 ± 0.09 |

C=C(C)COC(=O)/C=C\OC(F)(F)F

| product | barrier (eV) | reaction energy (eV) |
|---|---|---|
| C=C1COC(=O)CC(OC(F)(F)F)C1 | 2.30 ± 0.04 | -0.63 ± 0.04 |
| C=C(C)COC(O)=C=COC(F)(F)F | 3.08 ± 0.04 | 1.72 ± 0.04 |
| C=C(C)CO/C(=C/C=O)OC(F)(F)F | 3.50 ± 0.04 | 0.66 ± 0.04 |

C=C(S)N(C)O.CC(=S)C1NS1

| product | barrier (eV) | reaction energy (eV) |
|---|---|---|
| C/[N+]([O-])=C(\S)C[C@](C)(S)[C@H]1NS1 | 0.20 ± 0.04 | -1.20 ± 0.04 |
| C[C@H](SCC(=S)N(C)O)[C@@H]1NS1 | 0.54 ± 0.04 | -1.63 ± 0.04 |
| C=C(S[C@](C)(S)N(C)O)[C@@H]1NS1 | 1.12 ± 0.04 | -0.58 ± 0.04 |

O=C1OCCNCC1Cl

| product | barrier (eV) | reaction energy (eV) |
|---|---|---|
| C=NCCO/C(O)=C/Cl | 2.44 ± 0.03 | 1.41 ± 0.03 |
| C=CNCC(Cl)C(=O)O | 2.57 ± 0.03 | -0.05 ± 0.03 |
| O[C@]12OCCN1C[C@@H]2Cl | 2.61 ± 0.03 | 0.86 ± 0.03 |
| Cl.O=C1C=CNCCO1 | 3.02 ± 0.03 | 0.26 ± 0.03 |
| O=CCNCC(Cl)C=O | 3.06 ± 0.03 | 0.75 ± 0.03 |
| O=C1C(Cl)CN1CCO | 3.83 ± 0.03 | 0.39 ± 0.03 |
| ClC1CCNC1.O=C=O | 4.16 ± 0.03 | -0.93 ± 0.03 |
| C=NCC(Cl)C(=O)OC | 4.85 ± 0.03 | 0.39 ± 0.03 |

C=C(CO)/C(CBr)=C(\C)CC

| product | barrier (eV) | reaction energy (eV) |
|---|---|---|
| Br.C=C(CO)C(=C)/C(C)=C\C | 1.62 ± 0.03 | 0.76 ± 0.03 |
| C=C(CC)/C(CBr)=C(\C)CO | 1.82 ± 0.03 | 0.02 ± 0.03 |
| CC/C(C)=C(\CBr)C1(C)CO1 | 2.84 ± 0.03 | 0.31 ± 0.03 |
| C.C=C(C)/C(=C\Br)C(=C)CO | 3.54 ± 0.09 | 0.93 ± 0.03 |
| C=C/C(CBr)=C(\C)CC.C=O | 3.94 ± 0.03 | 0.81 ± 0.03 |